Reactions found by calculation (gas phase, no zero-point energy; reactants and products apart; closed-shell steps only; from a machine-learned potential)

C=C1[SiH2]C1(C)[NH:1][CH2:2][Cl:3] → C=C1[SiH2]C1(C)[N:1]=[CH2:2].[ClH:3] (loss of hydrogen chloride): broken N1–H4, C2–Cl3; formed Cl3–H4; barrier 20.1 ± 0.6 kcal/mol; reaction energy 15.2 ± 0.6 kcal/mol

C[C:2]1([NH:3][CH2:4]Cl)[SiH2]C1=[CH2:1] → C[C:2]1=C([CH3:1])[SiH2]1.Cl[CH:4]=[NH:3] (fragmentation): broken C2–N3, C4–H5; formed C1–H5; barrier 44.5 ± 0.6 kcal/mol; reaction energy 1.9 ± 0.6 kcal/mol

CC[O:1][C:2](C)(CCCO)[NH:3]C → C/[C:2](CCCO)=[N:3]/C.CC[OH:1] (loss of ethanol): broken O1–C2, N3–H4; formed O1–H4; barrier 50.6 ± 0.8 kcal/mol; reaction energy 13.9 ± 0.8 kcal/mol

CC[O:1][C:2](CCCO)(NC)[CH3:3] → CC[OH:1].CN[C:2](CCCO)=[CH2:3] (loss of ethanol): broken O1–C2, C3–H4; formed O1–H4; barrier 51.5 ± 0.8 kcal/mol; reaction energy 16.3 ± 0.8 kcal/mol

CCO[C:1](CCCO)([CH3:2])[NH:3]C → CCO[C:1](CCCO)=[CH2:2].C[NH2:3] (loss of methylamine): broken C1–N3, C2–H4; formed N3–H4; barrier 79.6 ± 0.8 kcal/mol; reaction energy 18.6 ± 0.8 kcal/mol

CCO[C:1](C)([CH2:2]CCO)[NH:3]C → CCO/[C:1](C)=[CH:2]\CCO.C[NH2:3] (loss of methylamine): broken C1–N3, C2–H4; formed N3–H4; barrier 80.7 ± 0.8 kcal/mol; reaction energy 20.1 ± 0.8 kcal/mol

CCO[C:1](NC)([CH3:2])[CH2:3]CCO → CCO/[C:1](NC)=[CH:3]\CCO.[CH4:2] (loss of methane): broken C1–C2, C3–H4; formed C2–H4; barrier 92.6 ± 0.8 kcal/mol; reaction energy 16.4 ± 0.8 kcal/mol

CS/[CH:4]=[CH:5]\CO.C[C:2](Cl)(N=[CH2:1])[F:3] → CS[C@@H:4]([F:3])[C@H:5](CO)[CH2:1]/N=[C:2](\C)Cl (two become one): broken C2–F3; formed C1–C5, F3–C4; barrier 42.3 ± 0.9 kcal/mol; reaction energy -25.4 ± 0.8 kcal/mol

CC(F)(Cl)[N:2]=[CH2:1].CS/[CH:3]=C\[CH2:4]O → CS[C@@H:3](/C=[CH:4]/O)[N:2]([C@](C)(F)Cl)[CH3:1] (addition): broken C4–H5; formed C1–H5, N2–C3; barrier 45.1 ± 0.8 kcal/mol; reaction energy -17.5 ± 0.8 kcal/mol

CC(F)(Cl)[N:2]=[CH2:1].OC/[CH:5]=C\[S:4][CH3:3] → C[C@@](F)(Cl)[N:2]([CH2:1][C@@H:5](C=[S:4])CO)[CH3:3] (two become one): broken C3–S4; formed C1–C5, N2–C3; barrier 74.2 ± 0.9 kcal/mol; reaction energy -19.7 ± 0.8 kcal/mol

C=C[C:1]1(C)[NH:2]N[CH2:3][O:4]1 → C=C[C:1](C)=[O:4].[NH+](=[NH:2])[CH2-:3] (retro-[3+2] cycloaddition): broken C1–N2, C3–O4; barrier 40.7 ± 0.6 kcal/mol; reaction energy 34.5 ± 0.6 kcal/mol

CC1([CH:2]=[CH2:1])N[NH:3]CO1 → C[C@@]12N[N:3](CO1)[C@@H:2]2[CH3:1] (rearrangement): broken N3–H4; formed C1–H4, C2–N3; barrier 93.8 ± 0.7 kcal/mol; reaction energy 15.5 ± 0.6 kcal/mol

O=[C:3](C(SCCO)=[O:4])[CH:2]=[NH:1] → O=[C:3]=C(SCCO)[OH:4].[N:1]#[CH:2] (loss of hydrogen cyanide): broken N1–H5, C2–C3; formed O4–H5; barrier 57.5 ± 0.7 kcal/mol; reaction energy 33.9 ± 0.7 kcal/mol

N=CC(=O)C(=[O:1])[S:2][CH2:3][CH2:4]O → N=CC(=O)C([OH:1])=[S:2].O[CH:4]=[CH2:3] (fragmentation): broken S2–C3, C4–H5; formed O1–H5; barrier 59.3 ± 0.7 kcal/mol; reaction energy 22.9 ± 0.7 kcal/mol

N=CC(=O)C(=O)S[CH2:1][CH2:2][OH:3] → N=CC(=O)C(=O)S[CH:1]=[CH2:2].[OH2:3] (loss of water): broken C1–H4, C2–O3; formed O3–H4; barrier 68.0 ± 0.7 kcal/mol; reaction energy 13.4 ± 0.7 kcal/mol

O=C(C=[NH:1])[C:2](=O)[S:3]CCO → O=C1C=[N:1][C:2]1=O.OCC[SH:3] (fragmentation): broken N1–H4, C2–S3; formed N1–C2, S3–H4; barrier 71.5 ± 0.7 kcal/mol; reaction energy 32.5 ± 0.7 kcal/mol

N=[CH:1]C(C(=O)SCCO)=[O:2] → N=[C:1]=C(C(=O)SCCO)[OH:2] ([1,3] hydrogen shift): broken C1–H3; formed O2–H3; barrier 82.4 ± 2.1 kcal/mol; reaction energy 12.8 ± 0.7 kcal/mol

C[C@](O[C@H](O)/N=C\N)([NH2:1])[SH:2] → C[C@](O[C@H](O)/N=C\N)([NH3+:1])[S-:2] ([1,3] hydrogen shift): broken S2–H3; formed N1–H3; barrier 26.9 ± 0.7 kcal/mol; reaction energy 11.7 ± 0.7 kcal/mol

C[C@](N)(S)O[C@@H:1](/N=C\[NH2:3])[OH:2] → CC(N)(S)O/[CH:1]=N\C=[NH:3].[OH2:2] (loss of water): broken C1–O2, N3–H4; formed O2–H4; barrier 33.7 ± 0.7 kcal/mol; reaction energy 21.2 ± 0.7 kcal/mol

C[C@@:1](S)([NH2:2])[O:3][C@H](O)/N=C\N → C[C:1](S)=[NH:2].N/C=N\C(O)[OH:3] (fragmentation): broken C1–O3, N2–H4; formed O3–H4; barrier 41.4 ± 0.7 kcal/mol; reaction energy 8.9 ± 0.7 kcal/mol

C[C@](N)(S)O[C@H:1]([OH:2])/[N:3]=C\N → CC(N)(S)O[CH:1]=[O:2].NC=[NH:3] (fragmentation): broken C1–N3, O2–H4; formed N3–H4; barrier 41.8 ± 0.7 kcal/mol; reaction energy 2.1 ± 0.7 kcal/mol

C[C@H]1OC=N[O:1][C@@H:2]1[PH2:3] → CC(O/C=N\[OH:1])[CH:2]=[PH:3] (rearrangement): broken O1–C2, P3–H4; formed O1–H4; barrier 49.9 ± 0.6 kcal/mol; reaction energy 13.3 ± 0.6 kcal/mol

C[C@H]1O[CH:1]=[N:2]O[C@@H]1P → C[C@H]1O[C:1][NH:2]O[C@@H]1P ([1,2] hydrogen shift): broken C1–H3; formed N2–H3; barrier 72.0 ± 0.6 kcal/mol; reaction energy 32.1 ± 0.6 kcal/mol

CCC[CH:1](C)[NH:2][OH:3] → CCC[C:1](C)=[NH:2].[OH2:3] (loss of water): broken C1–H4, N2–O3; formed O3–H4; barrier 61.5 ± 0.5 kcal/mol; reaction energy -28.8 ± 0.5 kcal/mol

CCC[CH:1]([CH3:2])[NH:3]O → CCC[CH:1]=[CH2:2].O[NH2:3] (fragmentation): broken C1–N3, C2–H4; formed N3–H4; barrier 73.5 ± 0.5 kcal/mol; reaction energy 23.0 ± 0.5 kcal/mol

CC[CH2:1][CH:2](C)[NH:3][OH:4] → CC[CH2:1][NH:3][CH:2](C)[OH:4] (rearrangement): broken C1–C2, N3–O4; formed C1–N3, C2–O4; barrier 82.0 ± 0.5 kcal/mol; reaction energy -31.5 ± 0.5 kcal/mol

CCC[CH:1]([CH3:2])[NH:3]O → CCC/[CH:1]=[N:3]/O.[CH4:2] (loss of methane): broken C1–C2, N3–H4; formed C2–H4; barrier 87.9 ± 2.1 kcal/mol; reaction energy 7.1 ± 0.5 kcal/mol

CCC[CH:1]([CH3:2])[NH:3]O → CCC/[CH:1]=[N:3]\O.[CH4:2] (loss of methane): broken C1–C2, N3–H4; formed C2–H4; barrier 100.4 ± 0.5 kcal/mol; reaction energy 7.3 ± 0.5 kcal/mol

C#C[Si](C)(C)[C@H](C)[C@@:1](C)([OH:2])[Cl:3] → C#C[Si](C)(C)C(C)[C:1](C)=[O:2].[ClH:3] (loss of hydrogen chloride): broken C1–Cl3, O2–H4; formed Cl3–H4; barrier 27.4 ± 0.8 kcal/mol; reaction energy 6.7 ± 0.8 kcal/mol

C#C[Si](C)(C)[C@H:1](C)[C@@:2](C)(O)[Cl:3] → C#C[Si](C)(C)/[C:1](C)=[C:2](\C)O.[ClH:3] (loss of hydrogen chloride): broken C1–H4, C2–Cl3; formed Cl3–H4; barrier 33.5 ± 0.8 kcal/mol; reaction energy 17.4 ± 0.8 kcal/mol

C#C[Si:1](C)(C)[C@H:2](C)[C@:3](C)(Cl)[OH:4] → C#C[Si:1](C)(C)[OH:4].C/[CH:2]=[C:3](/C)Cl (fragmentation): broken Si1–C2, C3–O4; formed Si1–O4; barrier 49.5 ± 0.8 kcal/mol; reaction energy -8.3 ± 0.8 kcal/mol

C#C[Si](C)(C)[C@H:1](C)[C@:2](C)(Cl)[OH:3] → C#C[Si](C)(C)/[C:1](C)=[C:2](/C)Cl.[OH2:3] (loss of water): broken C1–H4, C2–O3; formed O3–H4; barrier 73.7 ± 0.8 kcal/mol; reaction energy 16.7 ± 0.8 kcal/mol

C#C[Si](C)(C)[C@H](C)[C@@:1](Cl)([CH3:2])[OH:3] → C#C[Si](C)(C)C(C)[C:1](Cl)=[CH2:2].[OH2:3] (loss of water): broken C1–O3, C2–H4; formed O3–H4; barrier 75.3 ± 0.8 kcal/mol; reaction energy 18.8 ± 0.8 kcal/mol

C[C@H]([C@@](O)(Cl)[CH3:3])[Si](C)(C)[C:2]#[CH:1] → C[C@@H]1[C@@](O)(Cl)[CH2:3][CH:1]=[CH:2][Si]1(C)C (rearrangement): broken C3–H4; formed C1–C3, C2–H4; barrier 87.6 ± 2.1 kcal/mol; reaction energy -23.6 ± 0.8 kcal/mol

C1[CH2:1][O:2]1.C=[N:3]CNC → C=[N+:3](CNC)[CH2:1]C[O-:2] (two become one): broken C1–O2; formed C1–N3; barrier 33.2 ± 0.6 kcal/mol; reaction energy 9.8 ± 0.6 kcal/mol

C1[CH2:1][O:2]1.C=NC[NH:3][CH3:4] → C([CH3:1])[OH:2].C=NC[N:3]=[CH2:4] (exchange): broken C1–O2, N3–H5, C4–H6; formed C1–H6, O2–H5; barrier 63.8 ± 0.6 kcal/mol; reaction energy -17.4 ± 0.6 kcal/mol

CNC[N:4]=[CH2:3].O1[CH2:1][CH2:2]1 → CNC[N:4]1[CH2:1]O[CH2:2][CH2:3]1 (two become one): broken C1–C2; formed C1–N4, C2–C3; barrier 93.1 ± 0.6 kcal/mol; reaction energy -39.9 ± 0.6 kcal/mol

C/C(=N\N)[C@@H:1]1[PH:2][O:3][C@@H:4]1F → CC(=N\N)/[CH:1]=[CH:4]\F.[PH:2]=[O:3] (retro-[2+2] cycloaddition): broken C1–P2, O3–C4; barrier 48.9 ± 0.6 kcal/mol; reaction energy 24.6 ± 0.6 kcal/mol

C/C(=N\N)[C@@H:1]1[PH:2][O:3][C@@H:4]1F → C/C(=N\N)[CH:1]=[PH:2].F[CH:4]=[O:3] (retro-[2+2] cycloaddition): broken C1–C4, P2–O3; barrier 53.3 ± 0.6 kcal/mol; reaction energy 13.0 ± 0.6 kcal/mol

C/C(=[N:1]\N)[C@@H:2]1PO[C@@H]1F → C/C([NH:1]N)=[C:2]1/POC1F ([1,3] hydrogen shift): broken C2–H3; formed N1–H3; barrier 62.8 ± 0.6 kcal/mol; reaction energy 6.7 ± 0.6 kcal/mol

C/[C:1]([C@H]1[C@@H](F)O[PH:3]1)=[N:2]\N → C[C@@H:1]1[C@H]2[C@@H](F)O[P:3]2[N:2]1N (rearrangement): broken P3–H4; formed C1–H4, N2–P3; barrier 63.5 ± 0.7 kcal/mol; reaction energy -8.5 ± 0.6 kcal/mol

C/C(=N\N)[C@H:1]1[C@@H](F)[O:3][PH:2]1 → C/C(=N\N)[C:1](C(F)[OH:3])=[PH:2] (rearrangement): broken C1–H4, P2–O3; formed O3–H4; barrier 83.0 ± 0.6 kcal/mol; reaction energy 5.2 ± 0.6 kcal/mol

F/[CH:3]=[CH:2]\C(Br)CCS[NH2:1] → F[CH2:3][C@H:2]1[C@H](Br)CCS[NH:1]1 (rearrangement): broken N1–H4; formed N1–C2, C3–H4; barrier 55.6 ± 2.1 kcal/mol; reaction energy -14.0 ± 0.6 kcal/mol

N[S:1][CH2:2][CH2:3]C(Br)/C=C\F → F/C=C\C(Br)[CH:3]=[CH2:2].N[SH:1] (fragmentation): broken S1–C2, C3–H4; formed S1–H4; barrier 81.6 ± 0.6 kcal/mol; reaction energy 27.4 ± 0.6 kcal/mol